Isomers, calculated energies in kcal/mol (gas phase, no zero-point energy; best shapes found)

isomer,energy
C/C(CCl)=N/SBr,0.0
C/[N+]([S-])=C(\Br)CCl,19.7 ± 2.1
CC(Br)(CCl)N=S,22.5 ± 2.1

isomer,energy
O=C1NC[C@@H]2CN1P[C@@H]2Cl,0.0
OC1=NC[C@H]2[C@@H](Cl)PN[C@@H]12,5.4 ± 0.7
O=C=NC[C@@H]1CNP[C@@H]1Cl,5.8 ± 0.7
C=NPC(Cl)CCN=C=O,26.0 ± 0.7
NCC(CN=C=O)C(=P)Cl,29.6 ± 0.7

isomer,energy
OC[C@@H]1CCO[SiH2][C@]1(F)C=S,0.0
C=C[C@@H](CO)[C@@](F)(C=S)[SiH2]O,9.5 ± 0.8
OC/C=C/CO[SiH2]/C(F)=C\S,22.4 ± 0.8
CC[C@@H](CO)[C@@](F)(C=S)[SiH]=O,24.6 ± 0.8

isomer,energy
Cc1cc(CN)[nH]c1C=S,0.0
CC1=CC(CN)NC1=C=S,37.1 ± 0.7
CC1=C2NC(CNC2=S)C1,39.7 ± 0.7
CC1=C(C#[S+])[N-]C(CN)C1,75.4 ± 2.1